Isomers, calculated energies in kJ/mol (gas phase, no zero-point energy; best shapes found; ±2 kJ/mol)

C=C1CC(C)=C1Cl  0
C=C=C(Cl)C(=C)C  37
C#CC/C(C)=C/Cl  46
C=C1[C@@H]2[C@@H](C)[C@@]12Cl  130
CC1=CC(C)=C1Cl  139

CC/C=C(\C=N)C=O  0
N/C=C(/C=O)C1CC1  15
N=C/C(=C/O)C1CC1  66
CC/C=C1\C=NC1O  88

O=C=Cc1cnoc1  0
OC#Cc1cnoc1  120
O=C=C=C1C=NOC1  124
O=C=C1C/C1=C\N=O  277

N=CC1=CCCO1  0
C1=C2OCCC2N1  158
C1C[C@@H]2N3C[C@]23O1  168
C1=[NH+][C-]2CCOC12  264

C[C@@H]1CN[SiH2]O[C@@H]1C  0
C[C@H](C=N)[C@@H](C)O[SiH3]  146
C[C@@H]1[CH-][NH2+][SiH2]O[C@@H]1C  298

CC(C)/N=C/ON  0
CC/C=N/CON  45
C=NCC(C)ON  58
C=CCNCON  70
CC1CN1CON  108
C=NC(C)C[NH2+][O-]  111

C/N=C1\C=C(O)C(=O)O1  0
C/N=C1\CC(=O)C(=O)O1  6
C/N=C(\C=C=O)OC=O  62
CN1[C@@H]2C(=O)C(=O)O[C@@H]21  103
C=N[C@@]12C[C@]1(O)C(=O)O2  178
C=N[C@@]12CC(=O)[C@]1(O)O2  219

CN1N(CO)S1=N  0
CN1NCONS1  9
C=NN(C)SNO  16

O=C(O)C#CF  0
FC1=C=COO1  312
FC#CC1OO1  382

O=CC=C=CCl  0
C#CC(Cl)C=O  25
O/C=C\C#CCl  35
OC=C=C=CCl  70
C#C/C=C\OCl  214